Calculated reaction energies (electronic energies, gas phase; products apart; from a machine-learned potential, ±0.03 eV)

C[C:3]1([C:2](=O)C#[CH:1])N=[CH:4]1>>C[C:3]1=N[CH:4]1[CH:1]=C=[C:2]=O
broken C2-C3; formed C1-C4
reaction energy -0.23 eV

C[C:3]1([C:2](=O)C#[CH:1])C=[N:4]1>>C[C:3]1=C[N:4]1[CH:1]=C=[C:2]=O
broken C2-C3; formed C1-N4
reaction energy 1.35 eV

C#CC(=O)[C:1]1(C)N=[CH:2]1>>C#CC(=O)[CH:1](C)[N+]#[C-:2]
broken C1-C2, C2-H3; formed C1-H3
reaction energy -0.64 eV

C#CC(=[O:1])[C:2]1(C)N=[CH:3]1>>C#C/C([OH:1])=[C:2](\C)[N+]#[C-:3]
broken C2-C3, C3-H4; formed O1-H4
reaction energy -0.61 eV

CC/N=C(/C)C(=[CH2:1])[S:2][CH2:3][SH:4]>>CC/N=C(/C)C([CH3:1])=[S:2].[CH2:3]=[S:4]
broken S2-C3, S4-H5; formed C1-H5
reaction energy 0.98 eV

C/C(=N/[CH2:2]C)C(SCS)=[CH2:1]>>CC(/N=[CH:2]/C)=C(\SCS)[CH3:1]
broken C2-H3; formed C1-H3
reaction energy -0.14 eV

C/C(=N/[CH2:2]C)C(SCS)=[CH2:1]>>CC(/N=[CH:2]\C)=C(\SCS)[CH3:1]
broken C2-H3; formed C1-H3
reaction energy -0.14 eV

C=C(/C(C)=N\CC)[S:1][CH2:2][SH:3]>>C=C(/C(C)=N\CC)[SH:1].[CH2:2]=[S:3]
broken S1-C2, S3-H4; formed S1-H4
reaction energy 1.13 eV

C/C(=N/[CH2:2][CH3:3])C(SCS)=[CH2:1]>>C/C(N=[CH2:2])=C(\SCS)[CH2:1][CH3:3]
broken C2-C3; formed C1-C3
reaction energy 0.13 eV

c1cc(S([CH3:1])=[O:2])on1>>c1cc([S+]([CH2-:1])[OH:2])on1
broken C1-H3; formed O2-H3
reaction energy 1.27 eV

CS(=O)c1c[cH:3][n:2][o:1]1>>CS(=O)C(C=[C:3]=[NH:2])=[O:1]
broken O1-N2, C3-H4; formed N2-H4
reaction energy -0.45 eV

C[S:3](c1cc[n:2][o:1]1)=[O:4]>>C[S:3]C(/C=C\[N:2]=[O:4])=[O:1]
broken O1-N2, S3-O4; formed N2-O4
reaction energy 0.42 eV

C[C@@H]1[C@H](O)[C@](C)(O)C([SH:2])=[CH:1]1>>C[C@@H]1[C@H](O)[C@](C)(O)C(=[S:2])[CH2:1]1
broken S2-H3; formed C1-H3
reaction energy -0.16 eV

C[C@@]1(O)[C:2](S)=C[C@H:1](C)[C@@H:3]1[OH:4]>>C[C@@](O)([C@@H:2](S)/C=[CH:1]/C)[CH:3]=[O:4]
broken C1-C3, O4-H5; formed C2-H5
reaction energy 0.58 eV

C[C@@]1(O)C(S)=C[C@H:1](C)[C@@H:2]1[OH:3]>>CC(O)(/C(S)=C\[CH2:1]C)[CH:2]=[O:3]
broken C1-C2, O3-H4; formed C1-H4
reaction energy 0.71 eV

C[C@@H]1[C@H]([OH:3])[C@](C)(O)[C:2](S)=[CH:1]1>>C[C@@H]1[C@H]2[C@](C)(O)[C@@H:2](S)[C@@H:1]1[O:3]2
broken O3-H4; formed C1-O3, C2-H4
reaction energy 1.02 eV

C[C@H]1C=C(S)[C@@:1](C)(O)[C@H:2]1[OH:3]>>C[C@@H](/C=C(/S)[C@@H:1](C)O)[CH:2]=[O:3]
broken C1-C2, O3-H4; formed C1-H4
reaction energy 0.64 eV

C[C@H]1C=C(S)[C@@:1](C)([OH:2])[C@H:3]1O>>CC(/C=C(/S)[C:1](C)=[O:2])[CH2:3]O
broken C1-C3, O2-H4; formed C3-H4
reaction energy 0.46 eV